Calculated reactions, lowest barriers found (electronic energies, gas phase; relative to separate molecules; products apart, ions in contact; closed-shell steps only)

Start: N[C@]12N=C[C@H](O1)S[C@H]2N=O
* Nc1ncco1.O=NC=S, Ea = 15.2 ± 0.7 kcal/mol; ΔE = 15.3 ± 2.1 kcal/mol
* NC1=N[C@H](C=O)S[C@H]1N=O, Ea = 20.0 ± 0.7 kcal/mol; ΔE = -11.3 ± 0.7 kcal/mol

---

Start: C=C(C)N1OCSCC1C=O
* CC(C)=NC(C=O)CSC=O, Ea = 36.0 ± 0.8 kcal/mol; ΔE = -44.0 ± 0.8 kcal/mol
* C/C1=N/OCSC/C=C/OC1, Ea = 40.3 ± 0.8 kcal/mol; ΔE = 9.1 ± 0.8 kcal/mol
* C=C1COCC2CSCON12, Ea = 66.0 ± 0.8 kcal/mol; ΔE = 6.4 ± 0.8 kcal/mol
* C=C(C)N1OCSC/C1=C\O, Ea = 69.2 ± 0.8 kcal/mol; ΔE = 8.8 ± 0.8 kcal/mol

---

Start: C#CC1=CC=NN1Cl.FOC(=S)N1NO1
* C#CC1=[N+](Cl)N=CC1F.O=C([S-])N1NO1, Ea = 0.7 ± 2.4 kcal/mol; ΔE = -30.8 ± 2.3 kcal/mol

---

Start: COCCOCOCC(C)(C)C
* C=COC.CC(C)(C)COCO, Ea = 74.8 ± 0.5 kcal/mol; ΔE = 6.6 ± 0.5 kcal/mol
* COCC(C)(C)C.COCC=O, Ea = 76.2 ± 0.5 kcal/mol; ΔE = 9.4 ± 0.5 kcal/mol
* CC(C)(C)CO.COCC1CO1, Ea = 96.9 ± 0.5 kcal/mol; ΔE = 20.4 ± 0.5 kcal/mol

---

Start: COCOCS(C)(=O)=O.P
* COCOCS(C)(=O)(O)P, Ea = 64.4 ± 0.7 kcal/mol; ΔE = 44.5 ± 0.7 kcal/mol
* COC.CS(=O)(=O)COP, Ea = 67.5 ± 0.7 kcal/mol; ΔE = -3.9 ± 0.7 kcal/mol
* COCOC[SH](C)(=O)OP, Ea = 78.2 ± 0.8 kcal/mol; ΔE = 53.8 ± 0.8 kcal/mol
* COCOC.CS(=O)(=O)P, Ea = 81.8 ± 2.1 kcal/mol; ΔE = 1.2 ± 0.7 kcal/mol

---

Start: O=C[C@H](/C=C/c1ccc(F)cc1)[C@H]1CO1
* CC(=O)C(C=O)/C=C/c1ccc(F)cc1, Ea = 60.5 ± 2.3 kcal/mol; ΔE = -28.7 ± 1.1 kcal/mol
* O=CCC(C=O)/C=C/c1ccc(F)cc1, Ea = 61.3 ± 2.3 kcal/mol; ΔE = -23.3 ± 1.1 kcal/mol

---

Start: C#[N+][O-].COCOCOC
* COCOC(/C=N\O)OC, Ea = 59.0 ± 0.8 kcal/mol; ΔE = -29.4 ± 0.7 kcal/mol

---

Start: C1=CCC=C1.COCOCSC
* CO[C@H](OCSC)[C@@H]1C=CCC1, Ea = 53.5 ± 2.2 kcal/mol; ΔE = -18.7 ± 0.8 kcal/mol
* COCOCSCC1C=CCC1, Ea = 64.6 ± 0.8 kcal/mol; ΔE = -15.4 ± 0.8 kcal/mol

---

Start: C#CC(C=O)/C=C/OC(F)(F)F
* O=CC=C=C/C=C/OC(F)(F)F, Ea = 52.6 ± 0.9 kcal/mol; ΔE = -7.5 ± 0.8 kcal/mol
* FC(F)(F)O/C=C/c1ccoc1, Ea = 58.0 ± 0.8 kcal/mol; ΔE = -37.4 ± 0.8 kcal/mol
* O=CC1=CC(OC(F)(F)F)C=C1, Ea = 61.4 ± 0.8 kcal/mol; ΔE = -35.6 ± 0.8 kcal/mol
* C#CC(/C=C/OC(F)(F)F)=C/O, Ea = 64.8 ± 0.8 kcal/mol; ΔE = -1.5 ± 0.8 kcal/mol

---

Start: NC(=O)COCOCC=O
* N=C(O)COCOCC=O, Ea = 47.3 ± 0.7 kcal/mol; ΔE = 12.7 ± 0.7 kcal/mol
* C=CO.NC(=O)COC=O, Ea = 60.4 ± 0.7 kcal/mol; ΔE = -5.8 ± 0.7 kcal/mol
* N/C(O)=C\OCOCC=O, Ea = 65.5 ± 0.7 kcal/mol; ΔE = 25.5 ± 0.7 kcal/mol
* C=C(N)O.O=CCOC=O, Ea = 69.4 ± 0.7 kcal/mol; ΔE = 10.4 ± 0.7 kcal/mol
* NC(=O)COCO/C=C/O, Ea = 71.3 ± 0.7 kcal/mol; ΔE = 8.8 ± 0.7 kcal/mol
* N.O=C=COCOCC=O, Ea = 76.1 ± 0.7 kcal/mol; ΔE = 50.8 ± 0.7 kcal/mol
* COCOCC=O.N=C=O, Ea = 89.2 ± 0.7 kcal/mol; ΔE = 15.6 ± 0.7 kcal/mol

---

Start: CC(F)(/C=C/O)C(C)(C)NO
* CC1(C)NO[C@H](O)C[C@]1(C)F, Ea = 57.9 ± 0.8 kcal/mol; ΔE = -19.6 ± 0.8 kcal/mol
* CC(F)(CC=O)C(C)(C)NO, Ea = 61.9 ± 0.8 kcal/mol; ΔE = -7.8 ± 0.8 kcal/mol
* C.C/C(=N/O)C(C)(F)/C=C/O, Ea = 93.2 ± 2.1 kcal/mol; ΔE = 7.5 ± 0.8 kcal/mol
* CC(C)=NO.CC(F)/C=C/O, Ea = 94.3 ± 0.8 kcal/mol; ΔE = 7.9 ± 0.8 kcal/mol

---

Start: C=C(C)COCOC.FB(F)F
* C=C(C)C[O+](C)[B-](F)(F)F.C=O, Ea = 77.7 ± 0.8 kcal/mol; ΔE = 1.5 ± 0.8 kcal/mol